Calculated reactions, lowest barriers found (gas phase, no zero-point energy; reactants and products apart; closed-shell steps only)

reaction, barrier, reaction energy (eV)
CC1=CCN[C@@H](ON)[C@@H](C)O1 -> C/C=C(\NCCC(C)=O)ON | 2.34 ± 0.03 | -0.16 ± 0.03
CC1=CCN[C@@H](ON)[C@@H](C)O1 -> CC1=[C-]C[NH2+][C@@H](ON)[C@@H](C)O1 | 3.74 ± 0.03 | 3.15 ± 0.03
CC12NCC1=C(N)CO2 -> C=N.CC1=C=C(N)CO1 | 1.97 ± 0.03 | 1.48 ± 0.03
CC12NCC1=C(N)CO2 -> CC1=C(CN)C(=N)CO1 | 2.45 ± 0.03 | -1.40 ± 0.03
CC12NCC1=C(N)CO2 -> Cc1occ(N)c1CN | 2.50 ± 0.03 | -1.65 ± 0.03
CC12NCC1=C(N)CO2 -> C[C@@]12OC[C@@H](N)[C@@]13CN23 | 3.39 ± 0.03 | 0.41 ± 0.03
CC12NCC1=C(N)CO2 -> CC1=NCC=C(N)CO1 | 4.31 ± 0.03 | -1.11 ± 0.03
CO[C@@]1(N)C[C@@]1(C)[C@H](C)N -> CO.C[C@H](N)[C@]1(C)CC1=N | 2.72 ± 0.03 | 1.18 ± 0.03
CO[C@@]1(N)C[C@@]1(C)[C@H](C)N -> CO[C@@]1([NH3+])[CH-][C@@]1(C)[C@H](C)N | 3.55 ± 0.03 | 3.23 ± 0.03
CO[C@@]1(N)C[C@@]1(C)[C@H](C)N -> C=CN.CO[C@@]1(N)C[C@@H]1C | 4.30 ± 0.03 | 1.03 ± 0.03
CC(Cl)N=C=C=C(F)Br -> C=CCl.N#C/C=C(/F)Br | 1.69 ± 0.03 | -0.51 ± 0.03
CC(Cl)N=C=C=C(F)Br -> C=CCl.N#C/C=C(\F)Br | 1.74 ± 0.03 | -0.49 ± 0.03
CC(Cl)N=C=C=C(F)Br -> C/C=N/C(Cl)=C=C(F)Br | 1.96 ± 0.03 | -0.08 ± 0.03
CC(Cl)N=C=C=C(F)Br -> CC(Cl)/N=C(\F)C#CBr | 2.32 ± 0.03 | -0.20 ± 0.03
CC(Cl)N=C=C=C(F)Br -> C=CN=C=C=C(F)Br.Cl | 2.50 ± 0.03 | 0.80 ± 0.03
CC1=C(C(=O)C(=O)Cl)C1 -> CC1=CC/1=C(\O)C(=O)Cl | 2.64 ± 0.03 | 0.04 ± 0.03
CC1=C(C(=O)C(=O)Cl)C1 -> CC1=CC1=C=O.O=CCl | 2.86 ± 0.03 | 1.90 ± 0.03
CSN(C)C1CCC1 -> C=S.CNC1CCC1 | 2.24 ± 0.02 | 0.87 ± 0.02
CSN(C)C1CCC1 -> C=C.C=CN(C)SC | 2.88 ± 0.09 | 0.88 ± 0.02
CSN(C)C1CCC1 -> C1=CCC1.CNSC | 3.30 ± 0.03 | 1.18 ± 0.02
C#CC(=C)[C@@H]1N[Si@@H]1CBr -> C#C/C(C)=C/N/[SiH]=C\Br | 1.79 ± 0.03 | 0.09 ± 0.03
C#CC(=C)[C@@H]1N[Si@@H]1CBr -> C#C/C(C)=C\N/[SiH]=C/Br | 2.25 ± 0.03 | -0.01 ± 0.03
C#CC(=C)[C@@H]1N[Si@@H]1CBr -> BrC[SiH]1C=N1.C=C=C=C | 2.43 ± 0.03 | 1.66 ± 0.03
CC(=O)Cl.C[C@@]12B[C@@]1(F)S2 -> CC(=O)C1(F)[S+]2[BH-](Cl)C21C | 0.09 ± 0.03 | -2.91 ± 0.03